Easiest reactions found, calculated (gas phase, no zero-point energy; reactants and products apart; closed-shell steps only; from a machine-learned potential)

{"reactant": "C[BH2-][SH+]CC(C)(C)C", "reactions_kj_mol": [{"product": "BSCC(C)(C)C.C", "reaction_energy": -47, "barrier": 135, "error": 2, "type": "loss of methane"}, {"product": "CBS.CC(C)(C)C", "reaction_energy": -87, "barrier": 264, "error": 3}, {"product": "C[BH2-][SH+]C(C)(C)CC", "reaction_energy": -1, "barrier": 302, "error": 2}, {"product": "C.C[BH2-]/[S+]=C/C(C)C", "reaction_energy": 81, "barrier": 313, "error": 2, "type": "loss of methane"}, {"product": "C[SH+][BH2-]CC(C)(C)C", "reaction_energy": 15, "barrier": 357, "error": 3}]}

---

{"reactant": "C=CO/N=C\\O.OC1=C(O)ON1", "reactions_kj_mol": [{"product": "C=CO/N=C\\O.O=C1NOC1O", "reaction_energy": -123, "barrier": 57, "error": 4}, {"product": "CC(O/N=C\\O)OC1=C(O)NO1", "reaction_energy": -93, "barrier": 138, "error": 4, "type": "addition"}, {"product": "C=CONC(O)O/N=C(/O)[C]O", "reaction_energy": 44, "barrier": 162, "error": 4}]}

---

{"reactant": "CC1=C(O)C(C)N=C1", "reactions_kj_mol": [{"product": "CC1=CN=C(C)C1O", "reaction_energy": 27, "barrier": 142, "error": 2, "type": "[1,5] hydrogen shift"}, {"product": "CC1=CN=CC1(C)O", "reaction_energy": 35, "barrier": 194, "error": 2, "type": "[1,5] shift of a group"}, {"product": "Cc1cn(C)cc1O", "reaction_energy": -4, "barrier": 248, "error": 2, "type": "[1,5] shift of a group"}, {"product": "C[C@@H]1C=N[C@H](C)C1=O", "reaction_energy": -18, "barrier": 287, "error": 2}, {"product": "C[C@@H]1C=N[C@@H](C)C1=O", "reaction_energy": -18, "barrier": 288, "error": 2}]}

---

{"reactant": "C#Cc1nc(O)co1", "reactions_kj_mol": [{"product": "C#Cc1[nH+]c([O-])co1", "reaction_energy": 68, "barrier": 226, "error": 2, "type": "[1,3] hydrogen shift"}, {"product": "C#CC1=NC(=O)CO1", "reaction_energy": -16, "barrier": 301, "error": 2, "type": "[1,3] hydrogen shift"}]}

---

{"reactant": "N#CC(=O)[C@@]12C[C@@H](O1)SN=N2", "reactions_kj_mol": [{"product": "N#CC(=O)C(=O)CC=S.N#N", "reaction_energy": -261, "barrier": 43, "error": 4, "type": "loss of nitrogen"}, {"product": "N#CC(=O)/C(CC=O)=N/N=S", "reaction_energy": -12, "barrier": 134, "error": 9}, {"product": "N#C/C([O-])=C1\\N=N[S+]2CC2O1", "reaction_energy": 88, "barrier": 169, "error": 9}]}

---

{"reactant": "COCPO/C(N)=N/O", "reactions_kj_mol": [{"product": "C=PO/C(N)=N/O.CO", "reaction_energy": 40, "barrier": 223, "error": 3, "type": "loss of methanol"}]}

---

{"reactant": "CC1NSSS1.CNC#CCN", "reactions_kj_mol": [{"product": "CN[C][C@@H](CN)N1SSS[C@@H]1C", "reaction_energy": -25, "barrier": 161, "error": 4, "type": "addition"}, {"product": "CNC#C[C@@H](N)SN[C@H](C)SS", "reaction_energy": -7, "barrier": 247, "error": 4}]}

---

{"reactant": "C[C@@]12CC[C@]1(C)[C@@H]2F", "reactions_kj_mol": [{"product": "C=C1CC[C@@H](C)[C@H]1F", "reaction_energy": -107, "barrier": 255, "error": 9}, {"product": "C=C(C)C(F)C(=C)C", "reaction_energy": -50, "barrier": 279, "error": 9}, {"product": "C=C1CCC1(C)CF", "reaction_energy": -21, "barrier": 309, "error": 2}, {"product": "CC1=C(C)C(F)CC1", "reaction_energy": -137, "barrier": 337, "error": 2}, {"product": "C=C.CC1=C(C)C1F", "reaction_energy": 152, "barrier": 346, "error": 9, "type": "retro-[2+2] cycloaddition"}]}

---

{"reactant": "CC1(O)C=CNC=C1", "reactions_kj_mol": [{"product": "Cc1ccncc1.O", "reaction_energy": -55, "barrier": 237, "error": 2, "type": "loss of water"}, {"product": "C[C@@]1(O)[C@@H]2C=NC[C@@H]21", "reaction_energy": 66, "barrier": 294, "error": 2}, {"product": "C.O=c1cc[nH]cc1", "reaction_energy": -23, "barrier": 310, "error": 9, "type": "loss of methane"}]}

---

{"reactant": "C=N[C@@]1(F)OC(=C)[C@]1(C)CC", "reactions_kj_mol": [{"product": "CCC1(C)C(=O)CCN=C1F", "reaction_energy": -148, "barrier": 183, "error": 3, "type": "[3,3] sigmatropic shift"}, {"product": "C=C(CC)C(=C)O/C(F)=N\\C", "reaction_energy": 7, "barrier": 211, "error": 3}, {"product": "C=C(CC)C(=C)O/C(F)=N/C", "reaction_energy": 0, "barrier": 241, "error": 3}]}

---

{"reactant": "O=C(N[C@@H]1CS1)[C@@](O)(S)Br", "reactions_kj_mol": [{"product": "Br.O=C(NC1CS1)C(O)=S", "reaction_energy": 10, "barrier": 104, "error": 3, "type": "loss of hydrogen bromide"}, {"product": "Br.O=C(S)C(=O)NC1CS1", "reaction_energy": 5, "barrier": 109, "error": 3, "type": "loss of hydrogen bromide"}, {"product": "O.O=C(NC1CS1)C(=S)Br", "reaction_energy": 58, "barrier": 160, "error": 3, "type": "loss of water"}, {"product": "O[C@](S)(Br)C1=[NH+][C@@H]([S-])CO1", "reaction_energy": 127, "barrier": 171, "error": 3, "type": "[1,5] shift of a group"}]}

---

{"reactant": "CN1OC1(C)OC(=N)C#N", "reactions_kj_mol": [{"product": "C=NC(C)(O)OC(=N)C#N", "reaction_energy": -187, "barrier": 208, "error": 3}, {"product": "C=C(OC(=N)C#N)N(C)O", "reaction_energy": 12, "barrier": 294, "error": 3}]}